Addition, calculated reaction energy (electronic energies, gas phase; relative to separate molecules; closed-shell steps only; from a machine-learned potential, ±0.8 kcal/mol)

(reaction energy; kcal/mol)
CSC(=S)S.NC1=CCCP1 → CS[C@H](S)S[C@H]1CCPC1=N: -8.1
CC(=S)C(N)=S.N[C@H]1C(=O)[C@@H]1O → CC(=S)[C@@](N)(S)N[C@H]1C(=O)[C@@H]1O: 1.8
CC(C)C1=NOS1.FC1=NOCO1 → CC(C)=C1SON1C1(F)NOCO1: -1.6
ClC(Cl)=C1CS1.NOC/C=N/S → NOCC(NS)C(Cl)(Cl)C1=CS1: 7.4
C#COPCF.C=CC(P)OC → C=CC(OC)PC(=C)OPCF: -47.9
CC1=CCNN1.NC(N)CCl → C[C@]1(N[C@H](N)CCl)CCNN1: -16.6
C=C(N)NO.C=CCOC=S → C=C(N)NOC(C)COC=S: -20.4
C/C=N/C(N)F.C=CC1(C)NO1 → C/C=N/[C@H](F)N[C@H](C)[C@]1(C)NO1: -20.7
C=CCC1CP1.NC(O)C1=NC1 → O[C@H](NCCC[C@@H]1CP1)C1=NC1: -18.0
ClCC1(Br)CC1.S=C1CC=NO1 → S[C@]1([C@@H](Cl)C2(Br)CC2)CC=NO1: -11.9